Calculated barriers for different R in [R]C=CC=O with hydrogen sulfide (addition) (gas phase, electronic energies; relative to separate molecules; lowest routes found)

R = carboxymethyl: O=C/C=C/CC(=O)O.S → O=CC(S)CCC(=O)O

R,barrier / kcal/mol,reaction energy / kcal/mol
hydroxymethyl,50.1 ± 0.6,-20.1 ± 0.5
carbamoyl,50.3 ± 0.6,-19.7 ± 0.6
cyclobutyl,50.1 ± 0.7,-16.8 ± 0.6
tert-butyl,50.2 ± 0.7,-15.6 ± 0.6
trimethylsilyl,43.4 ± 0.6,-18.7 ± 0.6
H,47.8 ± 0.4,-20.5 ± 0.3
cyclopropyl,51.2 ± 0.6,-17.1 ± 0.6
carboxymethyl,51.9 ± 2.1,-18.1 ± 0.6